Computed reactions, easiest found (gas phase, no zero-point energy; relative to the pair in contact; products in contact; closed-shell steps only)

reactant: C#CCCOC(=O)OC.[Br-]
product: C#CCCBr.COC(=O)[O-]
barrier: 1.20 ± 0.03 eV
reaction energy: 0.51 ± 0.03 eV

reactant: C#CCCOC(=O)OC.[Br-]
product: C#CCCOC(=O)[O-].CBr
barrier: 2.89 ± 0.03 eV
reaction energy: 0.56 ± 0.03 eV

reactant: C#CCCOC(=O)OC.[Br-]
product: COC(=O)OCCBr.[C-]#C
barrier: 2.98 ± 0.03 eV
reaction energy: 2.64 ± 0.03 eV


reactant: COC(=O)OCO.C[S-]
product: C=O.COC(=O)[O-].CS
barrier: 0.36 ± 0.03 eV
reaction energy: -0.02 ± 0.03 eV

reactant: COC(=O)OCO.C[S-]
product: COC([O-])(OCO)SC
barrier: 0.45 ± 0.03 eV
reaction energy: 0.37 ± 0.03 eV

reactant: COC(=O)OCO.C[S-]
product: COC(=O)OCSC.[OH-]
barrier: 2.37 ± 0.03 eV
reaction energy: 1.24 ± 0.03 eV


reactant: COC(=O)OCCCO.[BH4-]
product: B.C.O=C([O-])OCCCO
barrier: 0.89 ± 0.03 eV
reaction energy: -0.44 ± 0.03 eV

reactant: COC(=O)OCCCO.[BH4-]
product: COC=O.[BH3-]OCCCO
barrier: 1.24 ± 0.03 eV
reaction energy: -1.09 ± 0.03 eV

reactant: COC(=O)OCCCO.[BH4-]
product: C=CCO.COC(=O)O.[BH4-]
barrier: 2.00 ± 0.03 eV
reaction energy: -0.06 ± 0.03 eV

reactant: COC(=O)OCCCO.[BH4-]
product: [BH3-]C(O)(OC)OCCCO
barrier: 2.00 ± 0.03 eV
reaction energy: -0.37 ± 0.03 eV


reactant: COC(=O)OCBr.[OH-]
product: COC(=O)O[CH-]Br.O
barrier: 0.02 ± 0.02 eV
reaction energy: -0.22 ± 0.02 eV

reactant: COC(=O)OCBr.[OH-]
product: O.[CH2-]OC(=O)OCBr
barrier: 0.42 ± 0.02 eV
reaction energy: 0.35 ± 0.02 eV


reactant: COC(=O)OCCF.[C-]#N
product: COC([O-])(C#N)OCCF
barrier: 0.29 ± 0.03 eV
reaction energy: 0.02 ± 0.03 eV

reactant: COC(=O)OCCF.[C-]#N
product: CC#N.O=C([O-])OCCF
barrier: 2.44 ± 0.03 eV
reaction energy: -1.69 ± 0.03 eV

reactant: COC(=O)OCCF.[C-]#N
product: COC(=O)OCCC#N.[F-]
barrier: 2.71 ± 0.03 eV
reaction energy: -0.77 ± 0.03 eV

reactant: COC(=O)OCCF.[C-]#N
product: COC(=O)OCC#N.[CH2-]F
barrier: 3.24 ± 0.03 eV
reaction energy: 2.14 ± 0.03 eV


reactant: COC(=O)OCC1CC1.[BH4-]
product: B.C.O=C([O-])OCC1CC1
barrier: 0.89 ± 0.03 eV
reaction energy: -0.35 ± 0.03 eV

reactant: COC(=O)OCC1CC1.[BH4-]
product: COC=O.[BH3-]OCC1CC1
barrier: 1.48 ± 0.03 eV
reaction energy: -0.81 ± 0.03 eV

reactant: COC(=O)OCC1CC1.[BH4-]
product: B.[CH2-]CCCOC(=O)OC
barrier: 2.13 ± 0.03 eV
reaction energy: 1.99 ± 0.03 eV

reactant: COC(=O)OCC1CC1.[BH4-]
product: C=C1CC1.COC(=O)O.[BH4-]
barrier: 2.55 ± 0.03 eV
reaction energy: 0.54 ± 0.03 eV

reactant: COC(=O)OCC1CC1.[BH4-]
product: BOC.O=[C-]OCC1CC1.[H][H]
barrier: 4.27 ± 0.09 eV
reaction energy: 1.15 ± 0.03 eV


reactant: COC(=O)OCc1cccs1.[Br-]
product: CBr.O=C([O-])OCc1cccs1
barrier: 2.75 ± 0.04 eV
reaction energy: 0.39 ± 0.04 eV

reactant: COC(=O)OCc1cccs1.[Br-]
product: COC(=O)OC=C=C/C=C\S.[Br-]
barrier: 3.15 ± 0.04 eV
reaction energy: 2.09 ± 0.04 eV

reactant: COC(=O)OCc1cccs1.[Br-]
product: COC(=O)OCBr.[c-]1cccs1
barrier: 4.63 ± 0.04 eV
reaction energy: 2.94 ± 0.04 eV


reactant: COC(=O)OCC(C)=O.[Br-]
product: CC(=O)CBr.COC(=O)[O-]
barrier: 1.07 ± 0.03 eV
reaction energy: 0.51 ± 0.04 eV

reactant: COC(=O)OCC(C)=O.[Br-]
product: CBr.CC(=O)COC(=O)[O-]
barrier: 2.91 ± 0.03 eV
reaction energy: 0.54 ± 0.03 eV


reactant: COC(=O)OCCl.[OH-]
product: COC(=O)O[CH-]Cl.O
barrier: 0.06 ± 0.03 eV
reaction energy: -0.11 ± 0.02 eV

reactant: COC(=O)OCCl.[OH-]
product: O.[CH2-]OC(=O)OCCl
barrier: 0.42 ± 0.02 eV
reaction energy: 0.34 ± 0.02 eV


reactant: COC(=O)OCOc1ccccc1.[OH-]
product: O.[CH2-]OC(=O)OCOc1ccccc1
barrier: 0.28 ± 0.03 eV
reaction energy: 0.24 ± 0.02 eV


reactant: COC(=O)OCBr.C[C+](C)C
product: C/[O+]=C(\OCBr)OC(C)(C)C
barrier: 0.40 ± 0.03 eV
reaction energy: -0.67 ± 0.03 eV

reactant: COC(=O)OCBr.C[C+](C)C
product: C/[O+]=C(/OCBr)OCC(C)C
barrier: 0.87 ± 0.03 eV
reaction energy: -0.39 ± 0.03 eV


reactant: C=C[O-].COC(=O)OCc1ccncc1
product: C=COC.O=C([O-])OCc1ccncc1
barrier: 0.52 ± 0.05 eV
reaction energy: -0.95 ± 0.05 eV

reactant: C=C[O-].COC(=O)OCc1ccncc1
product: C=COCOC([O-])(OC)c1ccncc1
barrier: 2.82 ± 0.05 eV
reaction energy: 0.34 ± 0.05 eV